Computed reactions and their energies (electronic energies, gas phase; reactants and products apart)

product, reaction energy (kcal/mol)

CP(O)CO.FC1=C2[C@@H]1[C@@H]2F
CP(CO)O[C@H]1C(F)=C[C@@H]1F	-64.5 ± 0.8
CP(O)CO[C]C(F)/C=C/F	-28.8 ± 0.8
CP(O)CO[C@]12[C@H]([C@H]1F)[C@@H]2F	-46.5 ± 0.8  (addition)

* * *

CC(C)(CN)/C(F)=N/O
CC(C)(C#[N+][O-])CN.F	+22.2 ± 0.6  (loss of hydrogen fluoride)
C=N.CC(C)/C(F)=N/O	+23.1 ± 0.6

* * *

N=C(O)P
NC(=O)P	-11.5 ± 0.3  ([1,3] hydrogen shift)
N=C=O.P	+1.6 ± 0.3  (loss of isocyanic acid)
N=C=P.O	+21.1 ± 0.3  (loss of water)
N#CO.P	+26.3 ± 0.3
NC(O)=P	+1.4 ± 0.3  ([1,3] hydrogen shift)